Computed activation energies (gas phase, electronic energies; machine-learned potential, ±0.6 kcal/mol)

CC[O:1][N:2]1C=CN(C)[CH2:3]1>>CC[OH:1].Cn1cc[n:2][cH:3]1
broken O1–N2, C3–H4; formed O1–H4
Ea = 25 kcal/mol

CCON1C=C[N:1](C)[CH2:2]1>>CCO[N+]([CH-]/C=[N:1]/C)=[CH2:2]
broken N1–C2
Ea = 37 kcal/mol